Computed reactions, easiest found (gas phase, electronic energies; relative to the pair in contact; products in contact)

# OB(O)CCCl.[Cl-]
- C=CB(O)O.Cl.[Cl-]: ΔE 9 ± 2 kJ/mol, activation energy 114 ± 2 kJ/mol
- C=C.OB(O)Cl.[Cl-]: ΔE -4 ± 2 kJ/mol, activation energy 133 ± 2 kJ/mol
- CCl.[O-]B(O)CCl: ΔE 181 ± 2 kJ/mol, activation energy 320 ± 2 kJ/mol


# CC#CC(C)Cl.[Cl-]
- CC=C=C(C)Cl.[Cl-]: ΔE 3 ± 2 kJ/mol, activation energy 99 ± 2 kJ/mol
- C=CC#CC.Cl.[Cl-]: ΔE -1 ± 2 kJ/mol, activation energy 119 ± 2 kJ/mol
- C=C=C=CC.Cl.[Cl-]: ΔE 91 ± 2 kJ/mol, activation energy 134 ± 2 kJ/mol


# CCC(C)Cl.C[O-]
- C=CCC.CO.[Cl-]: ΔE -112 ± 2 kJ/mol, activation energy 30 ± 2 kJ/mol
- C/C=C\C.CO.[Cl-]: ΔE -110 ± 2 kJ/mol, activation energy 31 ± 2 kJ/mol
- CCC(C)OC.[Cl-]: ΔE -177 ± 2 kJ/mol, activation energy 35 ± 2 kJ/mol


# CC#CCCCl.[CH2-]C#N
- C=CC#CC.CC#N.[Cl-]: ΔE -143 ± 3 kJ/mol, activation energy 45 ± 3 kJ/mol
- CC#CCCCC#N.[Cl-]: ΔE -211 ± 3 kJ/mol, activation energy 52 ± 3 kJ/mol
- C/[C-]=C(\CC#N)CCCl: ΔE -26 ± 3 kJ/mol, activation energy 76 ± 3 kJ/mol
- C/C(=[C-]/CCCl)CC#N: ΔE -35 ± 3 kJ/mol, activation energy 80 ± 3 kJ/mol
- CC#CC[CH-]Cl.CC#N: ΔE 65 ± 3 kJ/mol, activation energy 95 ± 3 kJ/mol
- N#CCCCCl.[C-]#CC: ΔE 18 ± 3 kJ/mol, activation energy 234 ± 3 kJ/mol


# CC(Cl)c1ccc(C#N)cc1.C[O-]
- CO.C[C-](Cl)c1ccc(C#N)cc1: ΔE -28 ± 4 kJ/mol, activation energy 23 ± 4 kJ/mol
- CC(Cl)c1[c-]cc(C#N)cc1.CO: ΔE 23 ± 4 kJ/mol, activation energy 28 ± 4 kJ/mol
- C=Cc1ccc(C#N)cc1.CO.[Cl-]: ΔE -119 ± 4 kJ/mol, activation energy 41 ± 4 kJ/mol
- COC(C)c1ccc(C#N)cc1.[Cl-]: ΔE -178 ± 4 kJ/mol, activation energy 51 ± 4 kJ/mol
- COC.N#Cc1ccc([CH-]Cl)cc1: ΔE 29 ± 4 kJ/mol, activation energy 294 ± 4 kJ/mol


# C#CCCCCl.[CH2-]C#N
- C#CCCCCC#N.[Cl-]: ΔE -194 ± 3 kJ/mol, activation energy 41 ± 3 kJ/mol
- CC#N.[CH-]=C=CCCCl: ΔE 8 ± 3 kJ/mol, activation energy 64 ± 3 kJ/mol
- [CH-]=C(CC#N)CCCCl: ΔE -30 ± 3 kJ/mol, activation energy 65 ± 3 kJ/mol
- C#CCC[CH-]Cl.CC#N: ΔE 81 ± 3 kJ/mol, activation energy 91 ± 3 kJ/mol
- C#CCC=C.CC#N.[Cl-]: ΔE -140 ± 3 kJ/mol, activation energy 114 ± 3 kJ/mol


# CC(=O)CCCl.[F-]
- C/C([O-])=C/CCl.F: ΔE -9 ± 2 kJ/mol, activation energy 17 ± 2 kJ/mol
- C=C([O-])CCCl.F: ΔE 9 ± 2 kJ/mol, activation energy 22 ± 2 kJ/mol
- CC(=O)CCF.[Cl-]: ΔE -78 ± 2 kJ/mol, activation energy 45 ± 2 kJ/mol
- C=CC(C)=O.F.[Cl-]: ΔE -117 ± 2 kJ/mol, activation energy 204 ± 2 kJ/mol


# CC(Cl)C(F)F.[BH4-]
- B.CCC(F)F.[Cl-]: ΔE -64 ± 2 kJ/mol, activation energy 98 ± 2 kJ/mol
- CCC(F)F.[BH3-]Cl: ΔE -184 ± 2 kJ/mol, activation energy 112 ± 2 kJ/mol
- B.CC(Cl)CF.[F-]: ΔE 86 ± 2 kJ/mol, activation energy 183 ± 2 kJ/mol


# FCCCCl.[BH4-]
- B.CCCF.[Cl-]: ΔE -49 ± 2 kJ/mol, activation energy 79 ± 2 kJ/mol
- B.CCCCl.[F-]: ΔE 42 ± 2 kJ/mol, activation energy 131 ± 2 kJ/mol


# C#CCC(C)Cl.[Br-]
- C#CCC(C)Br.[Cl-]: ΔE 27 ± 2 kJ/mol, activation energy 109 ± 2 kJ/mol
- Br.C#C/C=C\C.[Cl-]: ΔE 109 ± 2 kJ/mol, activation energy 143 ± 2 kJ/mol
- Br.C#C/C=C/C.[Cl-]: ΔE 114 ± 2 kJ/mol, activation energy 145 ± 2 kJ/mol
- Br.C#CCC=C.[Cl-]: ΔE 122 ± 2 kJ/mol, activation energy 161 ± 2 kJ/mol


# CC(Cl)CC(=O)O.[Br-]
- CC(Br)CC(=O)O.[Cl-]: ΔE -1 ± 3 kJ/mol, activation energy 105 ± 2 kJ/mol
- Br.C/C=C/C(=O)O.[Cl-]: ΔE 113 ± 3 kJ/mol, activation energy 132 ± 2 kJ/mol
- Br.C=CCC(=O)O.[Cl-]: ΔE 72 ± 3 kJ/mol, activation energy 158 ± 3 kJ/mol
- C=CC.O=C(O)Br.[Cl-]: ΔE 153 ± 3 kJ/mol, activation energy 270 ± 3 kJ/mol


# CC(C)CCCl.C[S-]
- CSCCC(C)C.[Cl-]: ΔE -118 ± 2 kJ/mol, activation energy 45 ± 2 kJ/mol
- C=CC(C)C.CS.[Cl-]: ΔE -55 ± 2 kJ/mol, activation energy 120 ± 2 kJ/mol
- CSC(C)CCCl.[CH3-]: ΔE 254 ± 2 kJ/mol, activation energy 327 ± 2 kJ/mol
- CSCC(C)C.[CH2-]Cl: ΔE 182 ± 2 kJ/mol, activation energy 399 ± 2 kJ/mol